Isomers by computed energy, kcal/mol (electronic energies, gas phase; best shapes found; ±0.6 kcal/mol)

| isomer | energy |
|---|---|
| CCC1=CC(=N)OCC1 | 0.0 |
| CCC1=CC(=N)C(O)C1 | 1.1 |
| CCC1=CCOC(=N)C1 | 5.9 |
| CC/C(=C/C#N)CCO | 6.5 |
| CC/C(=C\C#N)CCO | 7.7 |
| CC/C(=C/C=N)CC=O | 16.6 |
| CC/C(C=C=N)=C/CO | 33.3 |

---

| isomer | energy |
|---|---|
| C=C(C)C(=N)OP | 0.0 |
| C/C(=C\P)C(=N)O | 1.2 |
| C=C(CP)C(=N)O | 4.5 |
| CC1(CP)NC1=O | 23.2 |